Calculated reaction energies (electronic energies, gas phase; reactants and products apart; closed-shell steps only; ±0.6 kcal/mol)

**CO[C@@H](C)N(C)[C@H](S)/N=C/S**
→ COC(C)[NH+](C)C([S-])/N=C/S: energy change 9 kcal/mol  ([1,3] hydrogen shift)
→ CO[C@@H](C)N(C)[C@H](S)NC=S: energy change -7 kcal/mol  ([1,3] hydrogen shift)
→ S.[C-]#[N+][C@@H](S)N(C)[C@H](C)OC: energy change 23 kcal/mol  (loss of hydrogen sulfide)


**CC[C@@H](C)[Si@]1(C)[C@H]2OCN21**
→ C=N[Si@@](C)(C=O)[C@H](C)CC: energy change -40 kcal/mol
→ C=O.CC[C@@H](C)[Si@]1(C)C=N1: energy change 0 kcal/mol  (retro-[2+2] cycloaddition)


**N#CC(N)=C1COCOC1**
→ C=C(COCO)C(=N)C#N: energy change 7 kcal/mol
→ N#CC(=N)C1COCOC1: energy change 0 kcal/mol  ([1,3] hydrogen shift)
→ [NH+]#CC([NH-])=C1COCOC1: energy change 68 kcal/mol  ([1,4] hydrogen shift)


**CC[C@@H]1CC=C(C)[C@H]1F**
→ CCC1C=CC(C)=C1.F: energy change 12 kcal/mol  (loss of hydrogen fluoride)


**C=C1CC(N)=C(C)C1(C)C=N**
→ C=C1CC(=N)[C@@H](C)[C@]1(C)C=N: energy change 0 kcal/mol
→ C=C1C=C(N)C(C)=C1C.C=N: energy change 20 kcal/mol
→ C=C(C)C(C)(C=N)C(C)=C=N: energy change 28 kcal/mol


**CNC1=C(F)CC1O**
→ C=C(F)/C(=C/O)NC: energy change -11 kcal/mol  (ring opening)
→ C=C(F)/C(=C\O)NC: energy change -7 kcal/mol  (ring opening)
→ CNC1=C(F)C=C1.O: energy change 53 kcal/mol  (loss of water)


**COC1(C)CC=C(C)C1=O**
→ C=O.CC1=CCC(C)=C1O: energy change 22 kcal/mol  (loss of formaldehyde)
→ CO[C@@]12CC[C@@](C)(C1)C2=O: energy change 17 kcal/mol
→ C=C(C/C=C(/C)C=O)OC: energy change 22 kcal/mol


**C[C@@H](O)[C@@H](C=N)CS**
→ C[C@H]1O[C@@H](N)[C@H]1CS: energy change 6 kcal/mol
→ C/C=C(\C=N)CS.O: energy change 10 kcal/mol  (loss of water)
→ CC(O)/C(=C\N)CS: energy change 0 kcal/mol  ([1,3] hydrogen shift)
→ C=CC(C=N)CS.O: energy change 17 kcal/mol  (loss of water)
→ C=C(C=N)C(C)O.S: energy change 15 kcal/mol  (loss of hydrogen sulfide)
→ C[C@@H](O)[C@H]1CNSC1: energy change -2 kcal/mol


**C=CCCOCOC.[CH2-][S+](C)C**
→ COCOCCC1CC1.CSC: energy change -47 kcal/mol


**BrC1CCCCC1**
→ Br.C1=CCCCC1: energy change 23 kcal/mol  (loss of hydrogen bromide)
→ Br.C1C[C@@H]2C[C@@H]2C1: energy change 33 kcal/mol  (loss of hydrogen bromide)
→ BrCC1CCCC1: energy change 8 kcal/mol
→ Br.C1C[C@H]2CC[C@@H]12: energy change 55 kcal/mol  (loss of hydrogen bromide)
→ BrCCCC1CC1: energy change 29 kcal/mol


**C/C=C/C(=N)P(S)S**
→ CCC=C=N.S=PS: energy change 19 kcal/mol
→ C/C=C/C1(N)SP1S: energy change -3 kcal/mol
→ CC1C=C(P(S)S)N1: energy change 17 kcal/mol  (ring closure (ring of 4))
→ CC=C=C(N)P(S)S: energy change 15 kcal/mol  ([1,3] hydrogen shift)


**NC(=O)[C@H]1CC[C@@H](Br)CC1**
→ Br.NC(=O)C1CC=CCC1: energy change 21 kcal/mol  (loss of hydrogen bromide)
→ NC(O)=C1CCC(Br)CC1: energy change 23 kcal/mol  ([1,3] hydrogen shift)
→ C=CC(Br)CC/C=C(/N)O: energy change 46 kcal/mol
→ N.O=C=C1CCC(Br)CC1: energy change 38 kcal/mol  (loss of ammonia)
→ BrC1CCCCC1.N=C=O: energy change 16 kcal/mol  (loss of isocyanic acid)